Calculated reactions (electronic energies, gas phase; machine-learned potential, ±3 kJ/mol)

Start: C=C(C)CC(=N)B(C)N

| product | barrier (kJ/mol) | kind |
|---|---|---|
| C=C(C)C.CB(N)C#N | 152 |  |
| C.C=C(C)CC(=N)B=N | 341 | loss of methane |
| CB(N)C1=NC(C)(C)C1 | 351 |  |
| C=C(C)/C=C(/N)B(C)N | 357 | [1,3] hydrogen shift |
| CB1NCC(C)CC1=N | 365 |  |